Calculated reactions (electronic energies, gas phase; reactants and products apart)

CC1=C[CH2:1][C@@](C)(O)[C@]2(F)[NH:2][N:3]12 → CC1=[N:3][C@@](F)([NH2:2])[C@](C)(O)[CH:1]=C1 (rearrangement): broken C1–H4, N2–N3; formed N2–H4; energy change -39 ± 1 kcal/mol   barrier 29 ± 1 kcal/mol

CC1=CC[C@@:1](C)(O)[C@:2]2(F)[NH:3][N:4]12 → CC1=CC[C:1](C)(O)[N:4]1[C:2](F)=[NH:3] (rearrangement): broken C1–C2, N3–N4; formed C1–N4; energy change -43 ± 1 kcal/mol   barrier 40 ± 2 kcal/mol

CC1=C[CH2:1][C@@:2](C)([OH:3])[C@]2(F)NN12 → CC1=C[CH:1]=[C:2](C)C2(F)NN12.[OH2:3] (loss of water): broken C1–H4, C2–O3; formed O3–H4; energy change 10 ± 1 kcal/mol   barrier 67 ± 1 kcal/mol

C[C:1]1=C[CH2:2][C@@:3](C)([OH:4])[C@]2(F)NN21 → C[C@H:1](C=[CH2:2])N1N[C@@]1(F)[C:3](C)=[O:4] (rearrangement): broken C2–C3, O4–H5; formed C1–H5; energy change 15 ± 1 kcal/mol   barrier 80 ± 1 kcal/mol

C[C@@]1([OH:3])C[CH:2]=[C:1](C)N2N[C@]21F → C[C@@]12C[C@@H:2]([C@@H:1](C)N3N[C@]31F)[O:3]2 (rearrangement): broken O3–H4; formed C1–H4, C2–O3; energy change 14 ± 1 kcal/mol   barrier 94 ± 1 kcal/mol

* * *

Cl[C:4]1=[CH:5]CCO1.N1=[CH:1]SN2[CH:2]1[O:3]2 → Cl[C@@:4]12OCC[C@@H:5]1[C@H:1]1N=[CH:2]N(S1)[O:3]2 (two become one): broken C2–O3; formed C1–C5, O3–C4; energy change -31 ± 1 kcal/mol   barrier 27 ± 1 kcal/mol